Calculated relative energies of isomers, kcal/mol (gas phase, electronic energies; best shapes found; from a machine-learned potential)

CNc1ccncc1C  0.0
C=C(C)/C(CC#N)=N\C  31.1 ± 0.6
CNC1=C(C)CN=C=C1  77.4 ± 0.6
CNC1=C(C)C=N[C]C1  86.7 ± 2.1

COCNC(=O)C(O)N=O  0.0
COCN(N=O)C(=O)CO  6.2 ± 0.7
COCNC(=O)CON=O  8.3 ± 0.7
COC/N=C(/O)CON=O  26.7 ± 0.7
COC[NH2+]/C([O-])=C/ON=O  54.6 ± 0.7

C=CCNC(=O)COS(=O)(=O)O  0.0
CC1CN=C(COS(=O)(=O)O)O1  4.1 ± 0.8
C=CCNC(=O)C[OH+]S(=O)(=O)[O-]  15.5 ± 0.8
C=CCN1C(=O)COS1(=O)(O)O  49.8 ± 0.8

O=c1cc(CO)[nH]c(=O)[nH]1  0.0
O=CC1CC(=O)NC(=O)N1  3.4 ± 0.7
O=c1cc(CO)nc(O)[nH]1  10.5 ± 0.7
O=c1nc(O)cc(CO)[nH]1  11.5 ± 0.7
N=C(O)/C=C(/CO)N=C=O  37.6 ± 0.7
NC(=O)N/C(C=C=O)=C\O  37.6 ± 0.7
O=C1CC(CO)=[NH+]C([O-])=N1  41.1 ± 0.7
O=C1C=C(CO)N=C([O-])[NH2+]1  43.6 ± 0.7